Computed reactions, easiest found (gas phase, no zero-point energy; reactants and products apart; closed-shell steps only; machine-learned potential)

From CSC1=C=C/C1=N\N
- CSC#CC=C=NN: Ea = 88 ± 2 kJ/mol, ΔE -164 ± 2 kJ/mol  (ring opening)

---

From O[C@H]1N[C@@]1(P)C(F)=S
- O/C=[NH+]/C(P)=C(/F)[S-]: Ea = 82 ± 2 kJ/mol, ΔE -25 ± 2 kJ/mol  (ring opening)

---

From CCOC1=CP1.NCC(=S)CBr
- CCOC1=P[C@H]1[C@@](S)(CN)CBr: Ea = 19 ± 4 kJ/mol, ΔE -150 ± 4 kJ/mol  (addition)

---

From C/N=C(\C=N)C(O)C[SiH3]
- CN[C@]1(C=N)O[C@@H]1C[SiH3]: Ea = 183 ± 3 kJ/mol, ΔE +63 ± 3 kJ/mol
- C/N=C1\CN[SiH2]CC1O: Ea = 202 ± 3 kJ/mol, ΔE -144 ± 3 kJ/mol
- CN1[SiH2]CC(O)/C1=C/N: Ea = 251 ± 3 kJ/mol, ΔE -123 ± 3 kJ/mol
- C/N=C(C=N)/C=C/[SiH3].O: Ea = 276 ± 3 kJ/mol, ΔE +64 ± 3 kJ/mol  (loss of water)
- C/N=C\C=N.O=CC[SiH3]: Ea = 373 ± 3 kJ/mol, ΔE +77 ± 3 kJ/mol
- C/N=C(\C=N)C=O.C[SiH3]: Ea = 393 ± 3 kJ/mol, ΔE +62 ± 3 kJ/mol

---

From CC(S)C(=O)CO
- C[C@H]1S[C@]1(O)CO: Ea = 162 ± 2 kJ/mol, ΔE +34 ± 2 kJ/mol
- C/C(S)=C(\O)CO: Ea = 298 ± 2 kJ/mol, ΔE +40 ± 2 kJ/mol  ([1,3] hydrogen shift)
- C=CC(=O)CO.S: Ea = 302 ± 9 kJ/mol, ΔE +89 ± 2 kJ/mol  (loss of hydrogen sulfide)
- CC(S)/C(O)=C\O: Ea = 306 ± 2 kJ/mol, ΔE +56 ± 2 kJ/mol  ([1,3] hydrogen shift)
- CC=S.O=CCO: Ea = 318 ± 9 kJ/mol, ΔE +121 ± 2 kJ/mol
- C=O.CCS.[C-]#[O+]: Ea = 322 ± 2 kJ/mol, ΔE +112 ± 2 kJ/mol
- C=O.CC(S)C=O: Ea = 419 ± 2 kJ/mol, ΔE +108 ± 2 kJ/mol  (loss of formaldehyde)

---

From CC1(C(=O)Cl)OC=NO1
- CC(=O)C(=O)Cl.N=C=O: Ea = 191 ± 3 kJ/mol, ΔE -146 ± 3 kJ/mol  (loss of isocyanic acid)
- C=C(O/N=C\O)C(=O)Cl: Ea = 196 ± 3 kJ/mol, ΔE +39 ± 3 kJ/mol
- CC1(C(=O)Cl)O[C]NO1: Ea = 278 ± 3 kJ/mol, ΔE +127 ± 3 kJ/mol  ([1,2] hydrogen shift)
- [C-]#[N+]OC(C)(O)C(=O)Cl: Ea = 331 ± 3 kJ/mol, ΔE +150 ± 3 kJ/mol
- C[C@]1(OC#N)O[C@]1(O)Cl: Ea = 337 ± 3 kJ/mol, ΔE +24 ± 3 kJ/mol

---

From C=C(CC(=C)OCN)ON
- C=C(CC(C)=O)ON.C=N: Ea = 148 ± 3 kJ/mol, ΔE +33 ± 3 kJ/mol
- C=C(O)CC(=C)ON.C=N: Ea = 219 ± 3 kJ/mol, ΔE +78 ± 3 kJ/mol

---

From C=C=C1O[C@H](C)[C@]1(O)S
- CC#COC(C)C(O)=S: Ea = 136 ± 3 kJ/mol, ΔE -31 ± 3 kJ/mol
- C=C[C@@]12O[C@H](C)[C@]1(O)S2: Ea = 147 ± 3 kJ/mol, ΔE -58 ± 3 kJ/mol
- C=C=C1OC(C)C1=S.O: Ea = 170 ± 3 kJ/mol, ΔE +36 ± 3 kJ/mol  (loss of water)
- CC#COC(C)C(=O)S: Ea = 182 ± 3 kJ/mol, ΔE -44 ± 3 kJ/mol
- C=C=C1OC(C)C1=O.S: Ea = 198 ± 3 kJ/mol, ΔE +35 ± 3 kJ/mol  (loss of hydrogen sulfide)
- C=C=COC(C)C(=O)S: Ea = 272 ± 3 kJ/mol, ΔE -60 ± 3 kJ/mol
- C=C=C(OCC)C(O)=S: Ea = 291 ± 3 kJ/mol, ΔE -63 ± 3 kJ/mol